Isomers by computed energy, kJ/mol (gas phase, electronic energies; best shapes found; ±3 kJ/mol)

isomer,energy
C=C/C(CC)=N\CCN,0
C=CC(N)(CC)N1CC1,74
CC[C@@]1(N2CC2)N[C@@H]1C,103

isomer,energy
CC1(F)NC=NN=C1O,0
CC1(F)NCN=NC1=O,83
C[C@@]1(F)N2CN=N[C@@]21O,143